Loss of carbon monoxide, calculated reaction energy and barrier (gas phase, no zero-point energy; products apart; closed-shell steps only; ±0.03 eV)

reaction energy, barrier in eV
CB(N)C(C)CC(=O)F → CB(N)C(C)CF.[C-]#[O+]: 0.86, 3.95
CC(C)C1(Cl)CCCOC1=O → CC(C)C1(Cl)CCCO1.[C-]#[O+]: 0.50, 4.25
O=C=C1COCC(F)=N1 → FC1=COCC=N1.[C-]#[O+]: 0.12, 2.87
COC(=O)[Si@@H](Cl)[C@@H](C)N → CO[Si@@H](Cl)[C@@H](C)N.[C-]#[O+]: -0.63, 1.40